Loss of hydrogen chloride, calculated (gas phase, electronic energies; products apart; closed-shell steps only; machine-learned potential)

(reaction energy; kcal/mol)
C=C/N=C\Cl>>Cl.[C-]#[N+]C=C  20.4 ± 0.4
N[C@@H](Cl)[C@H]1S[C@@H](O)COC1=S>>Cl.N/C=C1\SC(O)COC1=S  7.8 ± 0.8
C[C@@H](Cl)[C@H]1CCO[C@@H]1C>>C/C=C1\CCOC1C.Cl  18.6 ± 0.6
C/C=C1/C=CC(Cl)CC1>>C/C=C1/C=CC=CC1.Cl  17.2 ± 0.6
C[C@@H]1SN=C(F)[C@@]1(C)Cl>>C=C1C(F)=NSC1C.Cl  15.0 ± 0.6
CC(Cl)C(=O)C(F)=S>>C=CC(=O)C(F)=S.Cl  17.1 ± 0.6
CC/C(C)=C(/C)C(F)(P)Cl>>C=C(CC)/C(C)=C(\F)P.Cl  13.1 ± 0.7
CO[C@@]1(Cl)C[C@@H](Br)O1>>COC1=CC(Br)O1.Cl  27.6 ± 0.6
C/C=C(\CC)C(C)(N)Cl>>C/C=C(\CC)C(C)=N.Cl  12.4 ± 0.6
C[C@@H]1C[C@](N)(Cl)C=NN1>>CC1CC(=N)C=NN1.Cl  12.5 ± 0.6